Calculated relative energies of isomers, kcal/mol (gas phase, no zero-point energy; best shapes found; machine-learned potential, ±0.4 kcal/mol)

isomer,energy
CS[N+](=C=C[O-])CO,0.0
CSN(C#CO)CO,6.0
C[SH+]N(C#C[O-])CO,39.9

---

isomer,energy
CCCOC=S,0.0
CC(C=S)CO,5.1
C[C@@H]1CO[C@@H]1S,15.1
C[C-]1C[OH+]C1S,102.9